Computed reactions, easiest found (gas phase, no zero-point energy; products apart; closed-shell steps only; from a machine-learned potential)

reactant: C=C=COC1=CNOCN1
product: C=C=COC(=N)C=N.C=O
barrier: 16 ± 1 kcal/mol
reaction energy: -22 ± 1 kcal/mol

reactant: C[Si](C)(C)/C=N/OC(=O)CB(O)O
product: C[Si](C)(C)C#N.O=C(O)CB(O)O
barrier: 23 ± 1 kcal/mol
reaction energy: -44 ± 1 kcal/mol

reactant: C[Si](C)(C)/C=N/OC(=O)CB(O)O
product: C[Si](C)(C)/C=N/O/C(O)=C/B(O)O
barrier: 66 ± 1 kcal/mol
reaction energy: +13 ± 1 kcal/mol

reactant: C[Si](C)(C)/C=N/OC(=O)CB(O)O
product: C[Si](C)(C)CN=O.O=C=CB(O)O
barrier: 70 ± 1 kcal/mol
reaction energy: +38 ± 1 kcal/mol

reactant: C[Si](C)(C)/C=N/OC(=O)CB(O)O
product: C[Si](C)(C)/C=N/O.O=C=CB(O)O
barrier: 72 ± 1 kcal/mol
reaction energy: +25 ± 1 kcal/mol

reactant: CC1CSC(O)=CS1
product: C=CC.OC(=S)C=S
barrier: 40 ± 1 kcal/mol
reaction energy: +29 ± 1 kcal/mol

reactant: CC1CSC(O)=CS1
product: CC(CS)SC=C=O
barrier: 50 ± 1 kcal/mol
reaction energy: +11 ± 1 kcal/mol

reactant: CC1CSC(O)=CS1
product: CC1CSC(=O)CS1
barrier: 53 ± 1 kcal/mol
reaction energy: -14 ± 1 kcal/mol

reactant: CC1CSC(O)=CS1
product: C=CCSC(O)C=S
barrier: 59 ± 1 kcal/mol
reaction energy: +23 ± 1 kcal/mol

reactant: CC1CSC(O)=CS1
product: C/C=C/S/C(O)=C\S
barrier: 70 ± 2 kcal/mol
reaction energy: +20 ± 1 kcal/mol

reactant: CC1CSC(O)=CS1
product: C=C(C)SCC(O)=S
barrier: 71 ± 1 kcal/mol
reaction energy: +6 ± 1 kcal/mol

reactant: CC1CSC(O)=CS1
product: C=C(C)S/C=C(/O)S
barrier: 72 ± 2 kcal/mol
reaction energy: +16 ± 1 kcal/mol

reactant: O=C(O)C/C=N/OC(=O)CC(F)F
product: C=CNOC(=O)CC(F)F.O=C=O
barrier: 35 ± 1 kcal/mol
reaction energy: +4 ± 1 kcal/mol

reactant: O=C(O)C/C=N/OC(=O)CC(F)F
product: N#CCC(=O)O.O=C(O)CC(F)F
barrier: 38 ± 1 kcal/mol
reaction energy: -32 ± 1 kcal/mol

reactant: O=C(O)C/C=N/OC(=O)CC(F)F
product: O.O=C=C/C=N/OC(=O)CC(F)F
barrier: 77 ± 1 kcal/mol
reaction energy: +33 ± 1 kcal/mol

reactant: C[C@@H]1NO[C@@](F)(Br)S1
product: C/C=N/OC(F)(S)Br
barrier: 37 ± 1 kcal/mol
reaction energy: +8 ± 1 kcal/mol

reactant: C[C@@H]1NO[C@@](F)(Br)S1
product: CC=N.O=C(F)SBr
barrier: 42 ± 2 kcal/mol
reaction energy: -26 ± 1 kcal/mol

reactant: C[C@@H]1NO[C@@](F)(Br)S1
product: CC(=N)S.O=C(F)Br
barrier: 48 ± 2 kcal/mol
reaction energy: -29 ± 1 kcal/mol

reactant: C[C@@H]1NO[C@@](F)(Br)S1
product: FC1(Br)ONCCS1
barrier: 80 ± 1 kcal/mol
reaction energy: +4 ± 1 kcal/mol

reactant: C#CC/C=N\OC(=O)Cc1ccccc1
product: C#CC/C=N\OC(=O)/C=C1/C=CC=CC1
barrier: 92 ± 1 kcal/mol
reaction energy: +25 ± 1 kcal/mol